Calculated barriers (gas phase, no zero-point energy; relative to separate molecules; closed-shell steps only; ±3 kJ/mol)

reaction, barrier (kJ/mol)
CNC(C)(SC)C(C)=S -> C=C(NC)C(C)=S.CS | 183
CNC(C)(SC)C(C)=S -> C=N[C@](C)(SC)[C@@H](C)S | 201
CC(C)(C)/C(N)=C/N -> CC(C)(C)C(=N)C=N.[H][H] | 303
CC(C)(C)/C(N)=C/N -> CC(C)C/C(N)=C/N | 564
C1=CO[SiH2]C1.FC1(Cl)COC1 -> C[C@](F)(Cl)CO[Si@@H]1CC=CO1 | 213
C1=CO[SiH2]C1.FC1(Cl)COC1 -> C[C@](F)(Cl)CO[Si@H]1CC=CO1 | 249
C1=CO[SiH2]C1.FC1(Cl)COC1 -> FC1(Cl)CC/C=C\O[SiH2]OC1 | 259
C1=CO[SiH2]C1.FC1(Cl)COC1 -> Cl[SiH]1CC=CO1.FC1COC1 | 280